Easiest reactions found, calculated (gas phase, no zero-point energy; products apart; closed-shell steps only; machine-learned potential)

Start: CC(F)(CN)SCNC#N
  C/C(=C/N)SCNC#N.F   reaction energy 7.5 ± 0.7 kcal/mol, barrier 56.1 ± 0.7 kcal/mol  (loss of hydrogen fluoride)
  C=NC#N.CC(F)(S)CN   reaction energy 24.7 ± 0.7 kcal/mol, barrier 60.0 ± 0.7 kcal/mol
  C/C(F)=C/N.N#CNCS   reaction energy 23.6 ± 0.7 kcal/mol, barrier 69.9 ± 0.7 kcal/mol
  C=N.CC(F)SCN=C=N   reaction energy 31.5 ± 0.7 kcal/mol, barrier 74.2 ± 0.7 kcal/mol
  C=C(F)CN.N#CNCS   reaction energy 28.7 ± 0.7 kcal/mol, barrier 75.5 ± 0.7 kcal/mol
  CC(F)(CN)SCN=C=N   reaction energy 5.3 ± 0.7 kcal/mol, barrier 84.2 ± 0.7 kcal/mol

* * *

Start: C=C(C)C1(C)C=C=C(C)CC1
  C=CC(C)(CC#CC)C(=C)C   reaction energy -5.7 ± 0.4 kcal/mol, barrier 56.6 ± 0.6 kcal/mol

* * *

Start: N[C@@H]1P[C@](N)(F)CS1
  F.N=C1CSC(N)P1   reaction energy 14.1 ± 0.6 kcal/mol, barrier 44.4 ± 0.6 kcal/mol  (loss of hydrogen fluoride)
  N=CPC(N)(F)CS   reaction energy 15.4 ± 0.6 kcal/mol, barrier 46.8 ± 0.6 kcal/mol
  CSC(N)PC(=N)F   reaction energy 13.0 ± 0.6 kcal/mol, barrier 104.2 ± 0.6 kcal/mol

* * *

Start: C=C(O)/C(=C\S)OC
  CO/C(C=S)=C(/C)O   reaction energy -6.8 ± 0.6 kcal/mol, barrier 18.4 ± 0.6 kcal/mol  ([1,5] hydrogen shift)
  COC1=C(O)CC1S   reaction energy 7.2 ± 0.6 kcal/mol, barrier 49.0 ± 0.6 kcal/mol  (ring closure (ring of 4))
  C=C=C(C=S)OC.O   reaction energy 27.0 ± 0.6 kcal/mol, barrier 49.4 ± 0.6 kcal/mol  (loss of water)
  CO[C@@]1(C=S)C[C@H]1O   reaction energy 11.9 ± 0.6 kcal/mol, barrier 56.8 ± 2.1 kcal/mol